Isomers, calculated energies in kcal/mol (gas phase, no zero-point energy; best shapes found; ±0.6 kcal/mol)

isomer,energy
CC[C@H](O)[C@H](O)OC(C)=S,0.0
CC[C@@H]1O[C@](C)(S)O[C@H]1O,2.1
C=C(S)O[C@@H](O)[C@@H](O)CC,21.0

isomer,energy
C[C@@H]1N(C)[C@@]1(Cl)N[SiH3],0.0
C/C=C(\Cl)N(C)N[SiH3],11.8
CC([SiH3])C(=N)N(C)Cl,18.2
C[C@@H]([SiH3])[C@]1(Cl)NN1C,28.6

isomer,energy
CS[C@@H](N)[C@H](C)O,0.0
CO[C@@H](C)[C@H](N)S,8.6
CO[C@@H](C)[C@H]([NH3+])[S-],27.7

isomer,energy
CC(C)(N)N=C=O,0.0
CC1(N)CC(=O)N1,8.2
C=C(O)/N=C(/C)N,15.3
C=C(O)/N=C(\C)N,16.9
CC1(N)CC(O)=N1,22.6

isomer,energy
C/C=C(\C#N)CC(C)=O,0.0
C/C=C(/C#N)CC(C)=O,1.0
C=CC1=CC(C)OC1=N,5.2
C=CC1C=C(C)OC1=N,11.2
C=CC1CC(=C)OC1=N,13.9
C=CC(=C=N)CC(C)=O,25.9
CC12CC=C(C1)C(=N)O2,58.0
CC12CC(=CCO1)C2=N,76.5

isomer,energy
CN1OCCC1O,0.0
C/[N+]([O-])=C/CCO,3.4
C=CN(C)OCO,13.0
[CH2-]/[N+](O)=C/CCO,39.8